Isomers, calculated energies in kJ/mol (electronic energies, gas phase; best shapes found; ±2 kJ/mol)

CSCC1=CNCC1  0
C=C1CCNC1SC  7
C=NC(SC)C(=C)C  62
CS[C@@H]1N2CC[C@]12C  121
C=C1[CH-]C[NH2+]C1SC  248